Substituent effects on [R]C(CCC)C(=O)O (loss of carbon dioxide), calculated (electronic energies, gas phase; closed-shell steps only; lowest routes found; from a machine-learned potential)

R = 4-chlorophenyl: CCCC(C(=O)O)c1ccc(Cl)cc1 → CCCCc1ccc(Cl)cc1.O=C=O

barrier, kJ/mol
CCCC(C(=O)O)c1ccc(Cl)cc1 → CCCCc1ccc(Cl)cc1.O=C=O: 319 ± 4
CCCC(C(=O)O)c1ccncc1 → CCCCc1ccncc1.O=C=O: 321 ± 4
CCCC(OC)C(=O)O → CCCCOC.O=C=O: 324 ± 2
CCCC(C(=O)O)c1ccco1 → CCCCc1ccco1.O=C=O: 327 ± 2
CCCC(O)C(=O)O → CCCCO.O=C=O: 344 ± 1